Calculated start, saddle point and product (gas phase, electronic energies; ±0.7 kcal/mol)

C#COC/N=C(\C=C)ON → C=CC(C=C=O)(N=C)ON ([3,3] sigmatropic shift)

Start (Å)
C -0.39 -2.99 0.13
C -0.63 -2.33 -0.85
O -0.88 -1.62 -1.92
C -0.22 -0.33 -1.90
N -0.81 0.50 -0.91
C -0.17 0.78 0.15
C 1.18 0.37 0.57
C 1.87 1.00 1.52
O -0.73 1.59 1.08
N -2.05 2.07 0.77
H -0.21 -3.59 0.98
H 0.85 -0.51 -1.79
H -0.43 0.07 -2.89
H 1.61 -0.49 0.07
H 2.86 0.66 1.80
H 1.46 1.86 2.04
H -2.64 1.25 0.89
H -2.03 2.20 -0.24

Saddle point (Å), 17.4 kcal/mol above the start
C -0.82 -1.64 0.50
C -0.88 -1.88 -0.72
O -0.88 -1.73 -1.94
C -0.07 0.01 -2.14
N -0.56 0.70 -1.13
C -0.05 0.55 0.09
C 1.36 0.25 0.41
C 1.93 0.59 1.56
O -0.69 1.14 1.11
N -2.09 1.36 0.91
H -0.68 -1.91 1.52
H 0.92 -0.45 -2.12
H -0.49 0.21 -3.11
H 1.93 -0.24 -0.37
H 2.97 0.38 1.73
H 1.37 1.07 2.35
H -2.47 0.41 0.90
H -2.16 1.67 -0.06

Product (Å), -25.3 kcal/mol from the start
C -0.52 -1.33 0.19
C -1.17 -1.88 -0.81
O -1.71 -2.38 -1.71
C 0.23 0.36 -2.13
N -0.39 0.75 -1.10
C -0.09 0.13 0.19
C 1.37 0.23 0.54
C 1.86 0.92 1.56
O -0.79 0.85 1.20
N -2.18 0.96 0.95
H -0.34 -1.93 1.06
H 0.97 -0.45 -2.13
H 0.01 0.84 -3.08
H 2.03 -0.32 -0.13
H 2.93 0.94 1.74
H 1.22 1.47 2.23
H -2.53 0.00 0.91
H -2.26 1.34 0.01

Bond lengths, start to saddle to product (Å; atoms in order): O3-C4 1.45, 1.93, 3.38; C1-C6 3.78, 2.36, 1.52


CN(C)C1(O)CC1 → CNC.O=C1CC1 (loss of dimethylamine)

Start (Å)
C 0.29 -1.83 -0.34
N -0.44 -0.59 -0.53
C 0.02 0.11 -1.71
C -0.46 0.18 0.68
O -1.35 -0.37 1.62
C 0.76 0.76 1.31
C -0.31 1.66 0.70
H 1.38 -1.66 -0.27
H 0.10 -2.50 -1.17
H -0.04 -2.31 0.58
H -0.63 0.95 -1.93
H 1.05 0.47 -1.63
H -0.03 -0.58 -2.55
H -2.18 -0.48 1.16
H 1.69 0.68 0.76
H 0.84 0.72 2.38
H -0.05 2.20 -0.20
H -0.95 2.19 1.38

Saddle point (Å), 37.7 kcal/mol above the start
C 0.51 -1.68 -0.39
N -0.47 -0.61 -0.39
C -0.58 0.08 -1.68
C -0.47 0.28 0.84
O -1.63 -0.12 1.38
C 0.80 0.59 1.57
C 0.06 1.68 0.79
H 1.51 -1.30 -0.59
H 0.25 -2.41 -1.15
H 0.50 -2.16 0.59
H -1.36 0.84 -1.60
H 0.36 0.56 -1.94
H -0.84 -0.64 -2.45
H -1.49 -0.83 0.20
H 1.75 0.26 1.17
H 0.73 0.60 2.65
H 0.55 2.05 -0.10
H -0.50 2.41 1.35

Product (Å), 20.5 kcal/mol from the start
C 0.43 -1.73 -0.53
N -0.24 -0.50 -0.92
C -0.14 -0.26 -2.35
C -0.76 0.54 1.81
O -1.63 -0.28 1.88
C 0.65 0.86 2.02
C -0.38 1.91 1.47
H 1.51 -1.61 -0.69
H 0.10 -2.60 -1.10
H 0.26 -1.92 0.53
H -0.71 0.62 -2.62
H 0.91 -0.08 -2.60
H -0.49 -1.11 -2.95
H -1.22 -0.57 -0.65
H 1.37 0.47 1.32
H 1.00 0.99 3.04
H -0.29 2.16 0.43
H -0.68 2.71 2.14

Bond lengths, start to saddle to product (Å; atoms in order): N2-C4 1.43, 1.52, 2.96; O5-H14 0.96, 1.38, 2.59; N2-H14 2.43, 1.20, 1.01


CC(O)(CN)N(C=O)C=S → CC(=O)CN.O/C=N/C=S

Start (Å)
C 1.43 1.12 -0.23
C 0.17 0.29 -0.41
O -0.68 0.85 -1.38
C 0.52 -1.08 -0.95
N -0.67 -1.90 -1.11
N -0.55 0.23 0.90
C -1.19 1.38 1.33
O -1.20 2.42 0.71
C -0.55 -0.89 1.70
S -1.07 -1.03 3.23
H 2.10 0.64 0.49
H 1.19 2.12 0.13
H 1.94 1.21 -1.19
H -0.94 1.72 -1.06
H 1.23 -1.58 -0.29
H 1.05 -0.88 -1.89
H -0.44 -2.77 -1.57
H -1.33 -1.41 -1.70
H -1.69 1.25 2.30
H -0.16 -1.76 1.18

Saddle point (Å), 26.2 kcal/mol above the start
C 1.56 1.04 -0.43
C 0.26 0.33 -0.75
O -0.65 0.98 -1.36
C 0.39 -1.13 -1.10
N -0.92 -1.75 -1.12
N -0.43 0.22 1.04
C -1.19 1.23 1.37
O -1.49 2.17 0.55
C -0.24 -0.81 1.93
S -1.17 -1.21 3.21
H 2.16 0.48 0.29
H 1.36 2.04 -0.05
H 2.12 1.13 -1.36
H -1.14 1.84 -0.42
H 1.05 -1.64 -0.40
H 0.90 -1.12 -2.08
H -0.89 -2.65 -1.59
H -1.55 -1.15 -1.63
H -1.58 1.31 2.38
H 0.64 -1.40 1.70

Product (Å), 13.5 kcal/mol from the start
C 1.46 0.33 -0.61
C 0.20 -0.10 -1.31
O -0.89 0.39 -1.06
C 0.33 -1.18 -2.35
N -0.96 -1.72 -2.71
N -0.26 0.48 2.28
C -1.11 1.44 2.20
O -1.59 1.89 1.07
C 0.07 0.02 3.53
S -0.93 -0.19 4.80
H 1.53 -0.24 0.32
H 1.40 1.38 -0.35
H 2.33 0.13 -1.22
H -1.28 1.34 0.32
H 0.99 -1.95 -1.95
H 0.88 -0.71 -3.18
H -0.96 -2.09 -3.65
H -1.66 -1.01 -2.64
H -1.47 1.98 3.07
H 1.11 -0.27 3.61

Bond lengths, start to saddle to product (Å; atoms in order): C2-N6 1.50, 1.92, 3.66; O3-H14 0.97, 1.36, 1.71; O8-H14 1.92, 1.08, 0.99